Computed reactions, easiest found (gas phase, electronic energies; machine-learned potential, ±0.6 kcal/mol)

O=C1OCC=C1CF
→ O=C=C(CF)CC=O: ΔE 24.8 kcal/mol, activation energy 54.9 kcal/mol
→ O=C=C(/C=C\O)CF: ΔE 30.8 kcal/mol, activation energy 78.7 kcal/mol
→ Oc1occc1CF: ΔE 13.7 kcal/mol, activation energy 109.4 kcal/mol

---

N=C1[SiH2]C(=C=O)[SiH](N)S1
→ N#C[SiH2]C(=C=O)[SiH](N)S: ΔE -6.7 kcal/mol, activation energy 42.7 kcal/mol
→ N=[SiH]C(=C=O)[SiH2]C(=N)S: ΔE 58.9 kcal/mol, activation energy 72.1 kcal/mol